Isomers, calculated energies in eV (gas phase, electronic energies; best shapes found; machine-learned potential, ±0.018 eV)

isomer,energy
[BH3-][NH+](N)C(C)=O,0.00
CC1(O)[BH2-][NH+]1N,0.26
[BH3-][NH+](N)C(=C)O,0.75